Isomers by computed energy, kJ/mol (electronic energies, gas phase; best shapes found; machine-learned potential)

FC1(F)C=CC(Br)C1  0
FC(F)/C=C\C=C\Br  89 ± 2
FC(F)[C@@H]1C=C[C@@H]1Br  117 ± 2
F[C@@H]1[C@@H](F)[C@@H]2[C@H](Br)[C@H]12  168 ± 2
FC(F)[C@@H]1[C@H]2[C@H](Br)[C@H]12  194 ± 2

---

OC/C=C/C=C/F  0
O/C=C/[C@H]1C[C@H]1F  34 ± 2
OC[C@H]1C=C[C@@H]1F  41 ± 2
OC[C@@H]1[C@@H]2[C@@H](F)[C@H]12  103 ± 2

---

CN/C(CO)=C(/C=O)OC  0
CNC(C=O)/C(=C\O)OC  30 ± 3
CNC(=C/O)/C(=C\O)OC  34 ± 3
CN[C@@]1(C=O)[C@@H](O)[C@H]1OC  76 ± 3

---

O=[N+]([O-])/C=C/C=C/c1ccc(C(F)(F)F)cc1  0
O=NO[C@H]1C=C[C@@H]1c1ccc(C(F)(F)F)cc1  62 ± 5
O=[N+]([O-])[C@H]1[C@H]2[C@H](c3ccc(C(F)(F)F)cc3)[C@H]21  122 ± 5